Calculated reaction path (gas phase, no zero-point energy; from a machine-learned potential, ±0.6 kcal/mol)

C=C=C(C=O)C(C)Cl → C#C/C(=C\O)C(C)Cl ([1,5] hydrogen shift)

15
reactant, positions in Å
C 1.128 1.993 0.873
C 0.713 0.782 0.637
C 0.324 -0.456 0.427
C 0.944 -1.570 1.199
O 1.807 -1.434 2.031
C -0.729 -0.824 -0.579
C -1.159 0.303 -1.489
Cl -2.167 -1.461 0.315
H 1.962 2.411 0.327
H 0.650 2.602 1.629
H 0.550 -2.569 0.944
H -0.384 -1.677 -1.163
H -1.940 -0.039 -2.163
H -0.307 0.645 -2.074
H -1.539 1.139 -0.906

15
transition state, 41.7 kcal/mol above the reactant
C 1.089 1.771 1.345
C 0.204 1.013 0.832
C 0.035 -0.292 0.459
C 1.223 -1.000 0.791
O 2.227 -0.507 1.367
C -0.941 -0.827 -0.529
C -1.293 0.155 -1.628
Cl -2.468 -1.318 0.320
H 1.984 0.888 1.219
H 1.159 2.511 2.118
H 1.326 -1.995 0.354
H -0.561 -1.755 -0.947
H -2.026 -0.277 -2.304
H -0.394 0.412 -2.186
H -1.709 1.066 -1.202

15
product, +3.1 kcal/mol relative to the reactant
C 0.325 2.063 1.449
C 0.266 0.976 0.923
C 0.280 -0.322 0.335
C 1.319 -1.139 0.593
O 2.374 -0.828 1.364
C -0.836 -0.762 -0.555
C -1.178 0.242 -1.636
Cl -2.322 -1.080 0.428
H 2.246 0.068 1.703
H 0.347 3.019 1.911
H 1.379 -2.136 0.184
H -0.579 -1.726 -0.987
H -1.998 -0.124 -2.250
H -0.304 0.406 -2.266
H -1.470 1.190 -1.189

Changing bonds at start, saddle and product (Å; atoms numbered as listed): C1-H9 1.08, 1.26, 2.78; O5-H9 4.21, 1.42, 0.97


C[C@@H](F)[C@](O)(CN)CCl → C[C@H](O)[C@@](F)(CN)CCl

20
reactant, positions in Å
C 0.332 -2.284 0.153
C 0.769 -0.961 0.721
F 2.072 -0.691 0.286
C -0.103 0.247 0.347
O -1.420 -0.071 0.721
C -0.036 0.545 -1.167
N -1.308 1.110 -1.615
C 0.415 1.413 1.185
Cl -0.363 2.973 0.791
H -0.697 -2.484 0.439
H 0.972 -3.072 0.544
H 0.408 -2.295 -0.933
H 0.810 -1.025 1.811
H -1.969 0.290 0.005
H 0.824 1.186 -1.368
H 0.116 -0.387 -1.705
H -1.463 0.918 -2.592
H -1.328 2.111 -1.479
H 1.482 1.549 1.034
H 0.204 1.222 2.233

20
transition state, 67.3 kcal/mol above the reactant
C -0.234 -2.121 0.069
C -0.037 -0.895 0.881
F 2.154 -0.645 0.336
C 0.196 0.409 0.366
O -1.307 0.151 0.846
C 0.212 0.631 -1.139
N -1.164 0.624 -1.659
C 0.816 1.452 1.233
Cl 0.018 3.030 0.950
H -0.940 -2.791 0.557
H 0.748 -2.586 0.016
H -0.577 -1.905 -0.939
H 0.169 -1.032 1.931
H -1.717 0.078 -0.063
H 0.731 1.565 -1.345
H 0.797 -0.179 -1.561
H -1.205 0.200 -2.574
H -1.516 1.568 -1.743
H 1.864 1.523 0.965
H 0.709 1.216 2.287

20
product, +2.8 kcal/mol relative to the reactant
C -0.408 -2.082 0.079
C -0.320 -0.789 0.869
F 1.944 -0.411 0.387
C 0.684 0.207 0.278
O -1.582 -0.177 1.033
C 0.499 0.482 -1.212
N -0.898 0.747 -1.566
C 0.832 1.458 1.145
Cl -0.221 2.825 0.697
H -1.054 -2.777 0.613
H 0.574 -2.537 -0.040
H -0.843 -1.906 -0.905
H 0.041 -1.012 1.874
H -1.846 0.101 0.145
H 1.184 1.281 -1.508
H 0.815 -0.424 -1.724
H -1.050 0.532 -2.541
H -1.109 1.727 -1.437
H 1.852 1.816 1.041
H 0.623 1.229 2.186

Changing bonds at start, saddle and product (Å; atoms numbered as listed): C2-F3 1.40, 2.27, 2.35; C4-O5 1.40, 1.60, 2.42; C2-O5 2.36, 1.65, 1.41; F3-C4 2.37, 2.22, 1.41


CCCN(N)/C=N\C → C=N/C=N/N.CCC

21
reactant, positions in Å
C -1.570 -2.174 0.261
C -1.245 -0.810 -0.330
C -0.254 -0.050 0.534
N 0.031 1.286 0.027
N -0.965 2.248 0.317
C 1.319 1.814 0.196
N 2.425 1.316 -0.180
C 2.441 0.087 -0.953
H -2.027 -2.076 1.245
H -0.667 -2.774 0.374
H -2.260 -2.727 -0.374
H -0.823 -0.917 -1.329
H -2.161 -0.224 -0.435
H 0.679 -0.603 0.602
H -0.647 0.034 1.558
H -1.691 2.180 -0.382
H -1.386 2.048 1.221
H 1.319 2.798 0.656
H 1.509 -0.094 -1.497
H 3.259 0.150 -1.666
H 2.641 -0.773 -0.312

21
transition state, 65.1 kcal/mol above the reactant
C -1.254 -2.683 0.058
C -0.683 -1.318 -0.335
C 0.291 -0.805 0.672
N -0.288 1.787 -0.161
N -1.356 2.325 0.480
C 0.852 2.453 0.027
N 2.014 1.995 -0.385
C 1.961 0.748 -1.018
H -1.778 -2.630 1.012
H -0.457 -3.420 0.156
H -1.954 -3.042 -0.696
H -0.191 -1.410 -1.307
H -1.488 -0.597 -0.472
H 1.097 -1.472 0.959
H -0.058 -0.154 1.462
H -2.124 1.677 0.539
H -1.168 2.808 1.351
H 0.846 3.389 0.587
H 1.243 0.678 -1.839
H 2.947 0.396 -1.305
H 1.475 0.015 -0.249

21
product, +9.1 kcal/mol relative to the reactant
C -0.696 -2.835 0.085
C 0.133 -1.567 -0.063
C 0.909 -1.239 1.204
N -0.926 2.061 -0.367
N -2.027 2.826 -0.022
C 0.220 2.591 -0.181
N 1.404 1.914 -0.505
C 1.407 1.234 -1.582
H -1.422 -2.729 0.893
H -0.060 -3.688 0.326
H -1.242 -3.072 -0.826
H 0.832 -1.688 -0.894
H -0.514 -0.727 -0.321
H 1.580 -2.056 1.470
H 0.226 -1.088 2.043
H -2.770 2.210 0.265
H -1.832 3.504 0.707
H 0.355 3.560 0.297
H 0.558 1.214 -2.265
H 2.287 0.649 -1.820
H 1.501 -0.333 1.088

Bond lengths, start to saddle to product (Å; atoms in order): C3-N4 1.46, 2.78, 4.09; C8-H21 1.09, 1.17, 3.10; C3-H21 3.10, 1.71, 1.09